Calculated relative energies of isomers, kcal/mol (gas phase, no zero-point energy; best shapes found; from a machine-learned potential, ±0.6 kcal/mol)

CC/C(=C\C(=N)Cl)CN[SiH3]  0.0
C[C@H]1C(CN[SiH3])=C[C@@]1(N)Cl  11.1
CC1=C(CN[SiH3])[CH-]C1([NH3+])Cl  78.9

NC(=O)CCC=S  0.0
NC(=O)SC1CC1  5.9
NC(=S)OC1CC1  18.8
N=C(O)SC1CC1  21.2

CC(=S)C1(N)COCS1  0.0
N[C@]1([C@@H]2CS2)COCS1  0.6
C=C(S)C1(N)COCS1  5.0
C=C(S)C(=N)COCS  13.8
C=C(S)C(=N)SCOC  14.5
C=C(S)C1([NH3+])[CH-]OCS1  69.5

N/C=C/CC=O  0.0
N/C=C/C=C/O  4.4
N=CC/C=C/O  6.7
N=C/C=C/CO  7.8
N[C@H]1C=C[C@@H]1O  21.2

CC1=CC(C)C=NC1  0.0
C=NCC(C)C#CC  35.7
C=NCC(C)=C=CC  37.1
C=N[C@H]1/C(=C/C)[C@@H]1C  41.7

C=C(C=N)/C(C)=N\N  0.0
C/C(C=N)=C(/C)N=N  1.9
C=C(N=N)/C(C)=C\N  6.3
CC1=NNC1(C)C=N  7.4